Isomers by computed energy, kcal/mol (gas phase, electronic energies; best shapes found; machine-learned potential, ±0.6 kcal/mol)

| isomer | energy |
|---|---|
| CC(=O)N/C=C/CBr | 0 |
| CC(=O)/N=C/CCBr | 8 |
| C=C(O)N/C=C/CBr | 25 |